Lowest calculated barriers found (gas phase, no zero-point energy; products apart; closed-shell steps only)

reaction, barrier, reaction energy (kJ/mol)
CONSC1=CCC(=O)O1>>CONSC(=O)CC=C=O  246 ± 3  52 ± 3
CONSC1=CCC(=O)O1>>CONSC(=O)/C=C\C=O  247 ± 3  56 ± 3
CONSC1=CCC(=O)O1>>CONSc1ccc(O)o1  325 ± 3  38 ± 3
CONSC1=CCC(=O)O1>>CC1CC(=O)OC1=S.N=O  330 ± 3  15 ± 3
CN/C(=C/C=O)ON>>CNC1(/C=C\O)NO1  164 ± 2  37 ± 2
C=C(N)OS>>CC(=[NH2+])O[S-]  87 ± 2  -40 ± 1
C=C(N)OS>>NC(=O)CS  172 ± 1  -188 ± 2
C=C(N)OS>>CC(=N)OS  249 ± 2  -51 ± 1
C=C(N)OS>>C=C=N.OS  276 ± 2  98 ± 1
C=C(CC)C(C)CS>>C/C=C(/C)CC.C=S  163 ± 2  111 ± 2
C=C(CC)C(C)CS>>CC[C@@]1(C)SC[C@H]1C  216 ± 9  -22 ± 2
C=C(CC)C(C)CS>>C=C(C)C(=C)CC.S  309 ± 2  69 ± 2
C=C(CC)C(C)CS>>CC[C@]1(C)[C@H](C)[C@@H]1S  325 ± 9  24 ± 2
C=C(CC)C(C)CS>>C=C(CC)/C(C)=C\S.[H][H]  355 ± 9  141 ± 2
CN1C/C1=C1\CS1>>C=C([S-])C1=[N+](C)C1  121 ± 9  46 ± 2
C[C@@H](O)C#C[C@H](C)C(=N)F>>CC=C=C=C(C)C(=N)F.O  281 ± 3  56 ± 3
C[C@@H](O)C#C[C@H](C)C(=N)F>>C=CC#CC(C)C(=N)F.O  294 ± 3  46 ± 3
C[C@@H](O)C#C[C@H](C)C(=N)F>>C#CC(C)C(=N)F.CC=O  326 ± 3  64 ± 3